Calculated reaction path (gas phase, no zero-point energy; from a machine-learned potential, ±0.6 kcal/mol)

SC(Br)CCC1CC1 → Br.S=CCCC1CC1 (loss of hydrogen bromide)

Reactant (Å):
C -0.5 -0.0 -0.2
C 0.7 -0.8 -0.5
C 0.9 -1.0 -2.0
Br 2.7 -1.8 -2.3
C -0.6 0.2 1.3
C 0.1 1.4 1.9
C -1.4 1.4 1.8
S -0.4 -2.2 -2.6
H -1.4 -0.6 -0.5
H -0.5 0.9 -0.7
H 1.6 -0.2 -0.2
H 0.8 -1.7 0.0
H 0.9 -0.1 -2.6
H -0.7 -0.7 1.9
H 0.6 1.3 2.9
H 0.6 2.0 1.2
H -1.9 2.0 1.1
H -2.0 1.3 2.8
H -0.0 -2.2 -3.8

Transition state (Å), 36.7 kcal/mol above it:
C -0.6 0.0 -0.1
C 0.5 -0.9 -0.4
C 0.6 -1.2 -1.8
Br 2.9 -1.4 -3.6
C -0.7 0.3 1.4
C 0.1 1.4 2.0
C -1.4 1.6 1.9
S 0.0 -2.5 -2.6
H -1.6 -0.4 -0.4
H -0.5 1.0 -0.6
H 1.4 -0.5 -0.0
H 0.4 -1.9 0.1
H 1.0 -0.4 -2.5
H -0.9 -0.6 2.0
H 0.5 1.3 3.0
H 0.7 2.0 1.3
H -1.8 2.3 1.1
H -2.0 1.5 2.8
H 0.7 -2.2 -3.7

Product (Å), at 12.4 kcal/mol:
C -0.6 -0.0 -0.0
C 0.4 -1.2 -0.1
C 0.8 -1.4 -1.5
Br 2.0 -0.9 -5.0
C -0.9 0.4 1.4
C 0.0 1.4 2.1
C -1.4 1.8 1.7
S 0.4 -2.8 -2.3
H -1.5 -0.4 -0.5
H -0.2 0.8 -0.6
H 1.3 -0.8 0.4
H 0.1 -2.1 0.4
H 1.3 -0.7 -2.0
H -1.2 -0.4 2.0
H 0.3 1.3 3.1
H 0.8 1.8 1.4
H -1.5 2.4 0.8
H -2.1 1.9 2.5
H 1.4 -1.8 -4.1

Changing bonds at start, saddle and product (Å; atoms numbered as listed): C3-Br4 1.96, 2.89, 3.75; S8-H19 1.34, 1.38, 2.28; Br4-H19 3.12, 2.32, 1.44